Calculated reactions, lowest barriers found (gas phase, no zero-point energy; products apart; closed-shell steps only; machine-learned potential)

CC(CO)N(O)C(=N)F

| product | reaction energy (kcal/mol) | barrier (kcal/mol) |
|---|---|---|
| CC1COC(=N)N1O.F | -2 ± 1 | 49 ± 1 |
| C=CCO.N/C(F)=N/O | 22 ± 1 | 53 ± 1 |
| CC(CO)N(O)C#N.F | 16 ± 1 | 60 ± 1 |
| C/C(CO)=N/C(=N)F.O | -27 ± 1 | 65 ± 1 |
| C/C(CO)=N\C(=N)F.O | -26 ± 1 | 68 ± 1 |
| C=CCO.N=C(F)NO | 25 ± 1 | 70 ± 1 |


C=C(C)[C@H]1NC(=O)[C@H]1CCO

| product | reaction energy (kcal/mol) | barrier (kcal/mol) |
|---|---|---|
| C=C(C)[C@H]1N=C(O)[C@H]1CCO | 18 ± 1 | 67 ± 1 |
| C=C(C)C1NC(O)=C1CCO | 29 ± 1 | 89 ± 1 |
| C=C(C)[C@H]1NC(=O)[C@H]1C.C=O | 21 ± 1 | 96 ± 1 |
| C=C(C)C(CCCO)N=C=O | -2 ± 1 | 103 ± 1 |


NC[C@H]1NC(=O)[C@@H]1CO

| product | reaction energy (kcal/mol) | barrier (kcal/mol) |
|---|---|---|
| N=C=O.NC/C=C/CO | 14 ± 1 | 50 ± 1 |
| N[C@@H]1CNC(=O)[C@@H]1CO | -19 ± 1 | 59 ± 1 |
| N=CCN.O=C=CCO | 38 ± 1 | 68 ± 1 |
| C=C1C(=O)NC1CN.O | 15 ± 1 | 70 ± 1 |
| C=O.NCC1CC(=O)N1 | 21 ± 1 | 96 ± 1 |
| NC/C=N\C(=O)CCO | 3 ± 1 | 118 ± 1 |


N#C[C@H]1C(=O)N[C@@H]1c1cccs1

| product | reaction energy (kcal/mol) | barrier (kcal/mol) |
|---|---|---|
| N#C/C=C/c1cccs1.N=C=O | 3 ± 1 | 45 ± 1 |
| N#CC=C=O.N=Cc1cccs1 | 32 ± 1 | 45 ± 1 |
| N#C[C@H]1C(O)=N[C@@H]1c1cccs1 | 16 ± 1 | 66 ± 1 |


NC(=O)[C@H]1C(=O)N[C@@H]1CC(=O)O

| product | reaction energy (kcal/mol) | barrier (kcal/mol) |
|---|---|---|
| N/C(O)=C/C(CC(=O)O)N=C=O | 20 ± 1 | 49 ± 1 |
| N/C([O-])=C/C(=O)/[NH+]=C\CC(=O)O | 21 ± 1 | 54 ± 1 |
| N=CCC(=O)O.NC(=O)C=C=O | 37 ± 1 | 67 ± 1 |
| NC(=O)[C@H]1C(O)=N[C@@H]1CC(=O)O | 18 ± 1 | 68 ± 1 |
| N=C1O[C@@H]1[C@@H](CC(=O)O)NC=O | 46 ± 1 | 96 ± 1 |
| NC(=O)[C@@H]1[C@@H](CC(=O)O)N1C=O | 26 ± 1 | 101 ± 2 |


CC(C)C(Br)C#N

| product | reaction energy (kcal/mol) | barrier (kcal/mol) |
|---|---|---|
| Br.CC(C)=CC#N | 11 ± 1 | 58 ± 2 |
| CC(C)C=C=NBr | 42 ± 1 | 59 ± 2 |
| CC(C)C1N=C1Br | 40 ± 1 | 69 ± 2 |
| C=CC.N=C=CBr | 54 ± 1 | 73 ± 1 |
| C[C@@H](Br)[C@H](C)C#N | -4 ± 1 | 73 ± 1 |
| CC(C)=CC(=N)Br | 9 ± 1 | 94 ± 2 |
| C.C/C=C(\Br)C#N | 21 ± 1 | 108 ± 1 |